Easiest reactions found, calculated (electronic energies, gas phase; reactants and products apart; closed-shell steps only)

reaction, reaction energy, barrier (kcal/mol)
C=C1CN1C#N.C=CN(O)S>>N#CN1C=C1CCCN(O)S  -1.9 ± 0.8  41.0 ± 0.8
C=C1CN1C#N.C=CN(O)S>>C=CN(S)OC(=N)N1CC1=C  -20.5 ± 0.8  45.1 ± 0.8
C=C1CN1C#N.C=CN(O)S>>C=CN(S)OC1(C)CN1C#N  -34.1 ± 0.8  48.1 ± 0.8
C=C1CN1C#N.C=CN(O)S>>C=C1CC(N(O)S)N(C#N)C1  -60.9 ± 0.8  48.8 ± 2.1
C=C(N)C#C/C(C)=C/O>>C=C(N)C#CC(C)C=O  -3.3 ± 0.6  65.6 ± 0.6
C=C(N)C#C/C(C)=C/O>>C=C(N)C=C=C(C)C=O  -11.8 ± 0.6  78.0 ± 0.6
C=C(N)C#C/C(C)=C/O>>C=C1C#C[C@@H](C)[C@H](O)N1  27.0 ± 0.6  91.1 ± 0.6
CC(=O)CC(F)N(C)C>>CC(=O)/C=C/N(C)C.F  8.4 ± 0.7  33.9 ± 0.6
CC(=O)CC(F)N(C)C>>C=CN(C)C.CC(=O)F  12.1 ± 0.6  38.2 ± 0.6
CC(=O)CC(F)N(C)C>>CC(=O)/C=C\F.CNC  30.9 ± 0.6  62.9 ± 0.6
CC(=O)CC(F)N(C)C>>C/C(O)=C\C(F)N(C)C  11.2 ± 0.6  69.5 ± 0.6
CC(=O)CC(F)N(C)C>>C/C(O)=C/C(F)N(C)C  4.6 ± 0.6  70.8 ± 0.6
CC(=O)CC(F)N(C)C>>C.CN(C)C(F)C=C=O  27.6 ± 0.6  93.3 ± 0.6
CC(=O)CC(F)N(C)C>>C=C=O.CC(F)N(C)C  26.6 ± 0.6  93.7 ± 0.6
C/C(CN)=N\C(C)S>>C=C(CN)/N=C/C.S  20.4 ± 0.6  47.9 ± 0.6
C/C(CN)=N\C(C)S>>C.C=C(CN)/N=C/S  19.9 ± 0.6  77.0 ± 0.6
C/C(CN)=N\C(C)S>>C/C(CN)=N\CCS  2.5 ± 0.6  84.7 ± 0.6
C=CC(=N)C#CC>>CC#CC1=CCN1  20.0 ± 0.5  49.3 ± 0.5
C=CC(=N)C#CC>>C=C=C1C(=N)C1C  31.6 ± 0.5  64.0 ± 0.5
C=CC(=N)C#CC>>C=C=C(N)C#CC  20.0 ± 0.5  68.8 ± 0.5
C=CC(=N)C#CC>>C#C.CC=C=C=N  53.2 ± 0.5  78.0 ± 0.5
C1CC2(CC2)S1.C=C(Cl)/C=C/C>>C/C(Cl)=C\[C@@H](C)[C@H]1CC2(CC2)S1  -25.2 ± 0.8  46.7 ± 2.2
C1CC2(CC2)S1.C=C(Cl)/C=C/C>>CC/C=C(/Cl)CC1CSC12CC2  -22.7 ± 0.8  51.0 ± 2.2